Isomers by computed energy, kcal/mol (gas phase, electronic energies; best shapes found; from a machine-learned potential, ±0.6 kcal/mol)

C[C@H]1[C@H](Cl)CS[C@]1(C)O  0.0
CC(=O)[C@@H](C)[C@H](Cl)CS  7.2
C=C(O)[C@@H](C)[C@H](Cl)CS  18.3
CC(=S)[C@@H](C)[C@H](Cl)CO  18.8

C/C=C/C(=O)CCNC  0.0
C=CCC(=O)CCNC  5.9
CNCCC(=O)C1CC1  6.2
C=C/C=C(\O)CCNC  10.6
CNC/C=C(\O)C1CC1  14.6
CC[C@H]1C(=O)[C@@H]1CNC  27.6
CNCCC(O)=C1CC1  30.9